Computed activation energies (gas phase, no zero-point energy; from a machine-learned potential)

Reactions of CC(=C=NNCO)C[SiH3]
→ CC(C#N)C[SiH3].N=CO: barrier 26.8 ± 0.7 kcal/mol
→ CC1(/C=N/NCO)C[SiH2]1: barrier 48.2 ± 0.6 kcal/mol
→ C=O.CC(=C=NN)C[SiH3]: barrier 49.7 ± 0.6 kcal/mol  (loss of formaldehyde)
→ CC(C[SiH3])C1=NNCO1: barrier 52.4 ± 0.6 kcal/mol

* * *

Reactions of BC([SiH2]C)C(C)(C)C(=C)C
→ C=C1CBC([SiH2]C)C1(C)C.[H][H]: barrier 30.4 ± 0.7 kcal/mol  (loss of hydrogen)
→ BC[SiH2]C.C=C(C)C(=C)C: barrier 89.3 ± 2.1 kcal/mol
→ BC1[SiH2]CC(C)(C)C1(C)C: barrier 94.2 ± 0.8 kcal/mol
→ BCC(C)(C)C(=C)C.C=[SiH2]: barrier 94.4 ± 0.7 kcal/mol